Isomers, calculated energies in eV (electronic energies, gas phase; best shapes found; machine-learned potential, ±0.02 eV)

| isomer | energy |
|---|---|
| O=C1SC12CCCC2 | 0.00 |
| O=C=C1CCCCS1 | 0.06 |
| C=CCCC(=S)C=O | 0.82 |
| O=C=C=CCCCS | 1.52 |
| OC1=C2SCCCC12 | 2.04 |
| OC#CCCCC=S | 2.18 |
| C=CCCSC#CO | 2.33 |

---

| isomer | energy |
|---|---|
| NC1CN(S)CN1 | 0.00 |
| SN1CCNNC1 | 0.93 |
| C=NNCCNS | 1.22 |
| SN1C[CH-]N[NH2+]C1 | 4.06 |

---

| isomer | energy |
|---|---|
| C[C@@]1(Cl)NCC=C[C@@H]1N | 0.00 |
| C[C@@]1(Cl)NCC[C@@H]2N[C@@H]21 | 0.71 |
| CC(Cl)NC/C=C\C=N | 0.77 |
| C=C(Cl)C(N)/C=C\CN | 1.19 |

---

| isomer | energy |
|---|---|
| C[C@@H]1OC=NO[C@H]1P | 0.00 |
| CC(C=P)O/C=N\O | 0.58 |
| C[C@@H]1O[C]NO[C@H]1P | 1.39 |